Computed reactions and their energies (electronic energies, gas phase; reactants and products apart; closed-shell steps only; ±0.6 kcal/mol)

C=N[C:1]#C[CH2:2][S:3]CC → C=N[C:1](=C=[CH2:2])[S:3]CC ([1,3] shift of a group): broken C2-S3; formed C1-S3; reaction energy -5 kcal/mol

CC[S:3][CH2:2]C#CN=[CH2:1] → CC[S:3][CH2:1]N=C=C=[CH2:2] ([1,5] shift of a group): broken C2-S3; formed C1-S3; reaction energy 3 kcal/mol

C=NC#[C:1]CSC[CH3:2] → C=N[C][CH:1]1CSC[CH2:2]1 (rearrangement): broken C2-H3; formed C1-C2, C1-H3; reaction energy -9 kcal/mol

C=NC#CC[S:1][CH2:2][CH3:3] → C=NC#CC[SH:1].[CH2:2]=[CH2:3] (loss of ethylene): broken S1-C2, C3-H4; formed S1-H4; reaction energy 26 kcal/mol

O=C(Br)S[CH:4]=[CH2:3].OC/[CH:1]=C1/C[NH:2]1 → O=C(Br)S[C@H:4]([C@@H:1](CO)C1=[N:2]C1)[CH3:3] (addition): broken N2-H5; formed C1-C4, H5-C3; reaction energy -33 kcal/mol

O=C(Br)S[CH:4]=[CH2:3].OC/[CH:1]=C1/C[NH:2]1 → O=C(Br)S[CH2:4][CH2:3][CH:1](CO)C1=[N:2]C1 (addition): broken N2-H5; formed C1-C3, H5-C4; reaction energy -33 kcal/mol

C=CS[C:3](Br)=[O:4].OC/[CH:1]=C1\N[CH2:2]1 → C=CS[C@@:3](Br)([C@H:1](CO)C1=[CH:2]N1)[OH:4] (addition): broken C2-H5; formed C1-C3, H5-O4; reaction energy 22 kcal/mol

OC([OH:1])[C:2]1(O)CC[O:3]1 → O[C@@H]1[O:1][C@:2]1(O)CC[OH:3] (rearrangement): broken O1-H4, C2-O3; formed O1-C2, O3-H4; reaction energy 7 kcal/mol

OC(O)[C:1]1([OH:2])CC[O:3]1 → OC(O)[C:1](CC[OH:3])=[O:2] (rearrangement): broken C1-O3, O2-H4; formed O3-H4; reaction energy -9 kcal/mol

OC1([CH:2]([OH:1])[OH:3])CCO1 → OC1([CH:2]=[O:1])CCO1.[OH2:3] (loss of water): broken O1-H4, C2-O3; formed O3-H4; reaction energy 15 kcal/mol

OC(O)[C:1]1(O)[CH2:2][CH2:3][O:4]1 → OC(O)[C:1](O)=[O:4].[CH2:2]=[CH2:3] (retro-[2+2] cycloaddition): broken C1-C2, C3-O4; reaction energy -1 kcal/mol

CC[CH:1]([OH:2])[NH:3]/C(Cl)=[N:4]/C → CC[CH:1]=[O:2].C[NH:4]C(Cl)=[NH:3] (fragmentation): broken C1-N3, O2-H5; formed N4-H5; reaction energy 15 kcal/mol

CCC(O)[NH:1]/[C:2](=N/C)[Cl:3] → CCC(O)[N:1]=[C:2]=NC.[ClH:3] (loss of hydrogen chloride): broken N1-H4, C2-Cl3; formed Cl3-H4; reaction energy 24 kcal/mol

CCC(O)[NH:1]/C(Cl)=[N:2]/C → CCC(O)/[N:1]=C(\Cl)[NH:2]C ([1,3] hydrogen shift): broken N1-H3; formed N2-H3; reaction energy 3 kcal/mol

CC[CH:1]([OH:2])[NH:3]/C(Cl)=N/C → CC/[CH:1]=[N:3]/C(Cl)=N/C.[OH2:2] (loss of water): broken C1-O2, N3-H4; formed O2-H4; reaction energy 20 kcal/mol

CC[CH:1]([OH:2])[NH:3]/C(Cl)=N/C → CC/[CH:1]=[N:3]\C(Cl)=N\C.[OH2:2] (loss of water): broken C1-O2, N3-H4; formed O2-H4; reaction energy 22 kcal/mol

C[C@@H]1[C@H]2C[C@@H]2C[O:3][C@@H:1]1[OH:2] → C[C@H]([C@H]1C[C@@H]1C[OH:3])[CH:1]=[O:2] (rearrangement): broken C1-O3, O2-H4; formed O3-H4; reaction energy -22 kcal/mol

C[C@H:1]1[C@@H:2](O)[O:3][CH2:4][C@H:5]2C[C@H:6]12 → C/[CH:1]=[CH:6]/C[CH:5]=[CH2:4].O[CH:2]=[O:3] (loss of formic acid): broken C1-C2, O3-C4, C5-C6; reaction energy -24 kcal/mol

C[C@@H:1]1[C@H]2C[C@@H]2CO[C@@H:2]1[OH:3] → C[CH2:1][C@H]1C[C@@H]1CO[CH:2]=[O:3] (rearrangement): broken C1-C2, O3-H4; formed C1-H4; reaction energy -34 kcal/mol

C[C:3](C)([N:2](S)C#[CH:1])[NH2:4] → C[C:3](C)=[NH:4].S[N:2]=C=[CH2:1] (fragmentation): broken N2-C3, N4-H5; formed C1-H5; reaction energy 0 kcal/mol

C[C:3](N)([N:2](S)C#[CH:1])[CH3:4] → C[C:3](N)=[CH2:4].S[N:2]=C=[CH2:1] (fragmentation): broken N2-C3, C4-H5; formed C1-H5; reaction energy 4 kcal/mol

CC(C)(N)N(C#[CH:1])[SH:2] → CC(C)(N)[N+](=C=[CH2:1])[S-:2] ([1,4] hydrogen shift): broken S2-H3; formed C1-H3; reaction energy -3 kcal/mol

CC(N)(N(S)C#[CH:1])[CH3:2] → CC1(N)N(S)[C][CH2:1][CH2:2]1 (rearrangement): broken C2-H3; formed C1-C2, C1-H3; reaction energy -6 kcal/mol

CC(C)(N(S)[C:2]#[CH:1])[NH2:3] → CC1(C)N(S)[C:2](=[CH2:1])[NH:3]1 (rearrangement): broken N3-H4; formed C1-H4, C2-N3; reaction energy -20 kcal/mol

C=C1[C@@](C)(O)[C@:2]2([C@@H](C)O[NH:3]2)[CH2:1]1 → C=C([C@@](C)(O)[C:2]1=[N:3]O[C@@H]1C)[CH3:1] (rearrangement): broken C1-C2, N3-H4; formed C1-H4; reaction energy -14 kcal/mol

NC(=C=N[CH2:2][F:3])[OH:1] → NC(=C=[N+]=[CH2:2])[O-:1].[FH:3] (loss of hydrogen fluoride): broken O1-H4, C2-F3; formed F3-H4; reaction energy -1 kcal/mol

OC([NH2:1])=[C:2]=NCF → OC(=[NH:1])/[CH:2]=N/CF ([1,3] hydrogen shift): broken N1-H3; formed C2-H3; reaction energy -35 kcal/mol

FCN=C=[C:2]([NH2:1])[OH:3] → FCN=C=[C:2]=[O:3].[NH3:1] (loss of ammonia): broken N1-C2, O3-H4; formed N1-H4; reaction energy 21 kcal/mol

NC(O)=[C:1]=N[CH2:2]F → N/C(O)=[CH:1]/N=[CH:2]/F ([1,3] hydrogen shift): broken C2-H3; formed C1-H3; reaction energy -31 kcal/mol

FCN=C=[C:2]([NH2:1])[OH:3] → FCN=C=[C:2]=[NH:1].[OH2:3] (loss of water): broken N1-H4, C2-O3; formed O3-H4; reaction energy 25 kcal/mol